Lowest calculated barriers found (gas phase, electronic energies; reactants and products apart; closed-shell steps only)

{
 "reactant": "CC1=C(C#N)C(C)(C)CCO1",
 "reactions_kj_mol": [
  {
   "product": "C=C.CC(=O)C(C#N)=C(C)C",
   "barrier": 232,
   "reaction_energy": 130,
   "error": 3,
   "type": "retro-[4+2] cycloaddition"
  },
  {
   "product": "C=C=C(C#N)C(C)(C)CCO",
   "barrier": 363,
   "reaction_energy": 161,
   "error": 3
  },
  {
   "product": "C/C=C(\\C#N)C(C)(C)CC=O",
   "barrier": 413,
   "reaction_energy": 50,
   "error": 3
  }
 ]
}


{
 "reactant": "CSC(=S)CO.Cc1[pH]ncc1Cl",
 "reactions_kj_mol": [
  {
   "product": "CS[C@](S)(CO)[C@H]1N=PC(C)=C1Cl",
   "barrier": 81,
   "reaction_energy": -42,
   "error": 4,
   "type": "addition"
  },
  {
   "product": "CS/C(=C/O)SC1NPC(C)=C1Cl",
   "barrier": 93,
   "reaction_energy": -47,
   "error": 4,
   "type": "addition"
  },
  {
   "product": "CSC(S)(CO)p1ncc(Cl)c1C",
   "barrier": 149,
   "reaction_energy": -73,
   "error": 4,
   "type": "addition"
  },
  {
   "product": "CS/C(=C\\O)S[C@]1(C)PN=C[C@H]1Cl",
   "barrier": 158,
   "reaction_energy": -32,
   "error": 4,
   "type": "addition"
  },
  {
   "product": "C=C1PN=C[C@]1(Cl)S[C@H](CO)SC",
   "barrier": 166,
   "reaction_energy": 15,
   "error": 4,
   "type": "addition"
  },
  {
   "product": "C=C1PN=C[C@]1(Cl)[C@@](S)(CO)SC",
   "barrier": 178,
   "reaction_energy": 19,
   "error": 4,
   "type": "addition"
  }
 ]
}


{
 "reactant": "CC=C=CNCS",
 "reactions_kj_mol": [
  {
   "product": "C/C=C/C=[NH+]/C[S-]",
   "barrier": 134,
   "reaction_energy": 15,
   "error": 2,
   "type": "[1,5] hydrogen shift"
  },
  {
   "product": "CC=C=C[NH2+]C[S-]",
   "barrier": 152,
   "reaction_energy": 114,
   "error": 2,
   "type": "[1,3] hydrogen shift"
  },
  {
   "product": "C=NC=C=CC.S",
   "barrier": 193,
   "reaction_energy": 82,
   "error": 2,
   "type": "loss of hydrogen sulfide"
  },
  {
   "product": "C#CCC.N=CS",
   "barrier": 228,
   "reaction_energy": 64,
   "error": 2
  },
  {
   "product": "CCC1=CNCS1",
   "barrier": 245,
   "reaction_energy": -122,
   "error": 2
  }
 ]
}